Computed barriers for different R in [R]CC(=O)Cl with cyanide (hydrogen transfer between molecules) (electronic energies, gas phase; relative to the pair in contact; products in contact; lowest routes found; ±3 kJ/mol)

R = 2-oxopropyl: CC(=O)CCC(=O)Cl.[C-]#N → C#N.CC(=O)C/C=C(\[O-])Cl

barrier, reaction energy (kJ/mol)
- 4-fluorophenyl  22  -44
- difluoromethyl  26  -22
- methoxymethyl  39  -6
- aminomethyl  45  11
- cyanomethyl  45  -8
- methoxy  46  -7
- 2-oxopropyl  49  18